Calculated reaction path (gas phase, electronic energies; from a machine-learned potential, ±3 kJ/mol)

CC(C)=CCC(C)(N)F → CC(C)=C/C=C(/C)N.F (loss of hydrogen fluoride)

Reactant (Å):
C 1.440 -1.767 -0.329
C 1.599 -0.304 -0.618
C 2.612 0.017 -1.679
C 0.923 0.675 -0.002
C -0.105 0.519 1.077
C -1.529 0.729 0.573
C -2.559 0.632 1.673
N -1.822 -0.174 -0.479
F -1.586 2.075 0.104
H 2.380 -2.185 0.034
H 1.193 -2.304 -1.247
H 0.661 -1.978 0.397
H 2.353 -0.470 -2.621
H 3.597 -0.356 -1.391
H 2.686 1.089 -1.851
H 1.117 1.695 -0.313
H 0.072 1.260 1.857
H -0.059 -0.465 1.540
H -2.335 1.353 2.456
H -3.549 0.850 1.273
H -2.562 -0.371 2.093
H -1.126 -0.105 -1.210
H -2.735 0.008 -0.871

Transition state (Å), 180 kJ/mol above it:
C 1.322 -1.840 -0.189
C 1.582 -0.432 -0.634
C 2.636 -0.277 -1.689
C 0.950 0.634 -0.122
C -0.081 0.612 0.960
C -1.463 0.467 0.548
C -2.524 0.226 1.558
N -1.787 0.526 -0.713
F -1.401 2.744 1.201
H 2.225 -2.273 0.246
H 1.055 -2.465 -1.043
H 0.524 -1.905 0.547
H 2.382 -0.855 -2.579
H 3.594 -0.658 -1.330
H 2.766 0.764 -1.974
H 1.211 1.615 -0.506
H -0.343 1.710 1.306
H 0.146 -0.004 1.827
H -2.304 0.825 2.433
H -3.504 0.501 1.178
H -2.520 -0.835 1.818
H -1.058 0.687 -1.392
H -2.745 0.656 -0.988

Product (Å), at 38 kJ/mol:
C 1.119 -1.732 -0.597
C 1.580 -0.307 -0.646
C 2.712 -0.031 -1.592
C 1.073 0.670 0.122
C -0.046 0.561 1.069
C -1.285 0.103 0.776
C -2.381 0.059 1.796
N -1.645 -0.386 -0.469
F -1.483 3.113 0.361
H 1.983 -2.390 -0.478
H 0.628 -2.022 -1.530
H 0.424 -1.911 0.218
H 2.436 -0.296 -2.614
H 3.583 -0.637 -1.333
H 3.001 1.018 -1.575
H 1.548 1.646 0.063
H -1.090 2.298 0.584
H 0.120 0.905 2.083
H -2.033 0.434 2.755
H -3.226 0.669 1.472
H -2.735 -0.964 1.923
H -1.010 -0.146 -1.214
H -2.609 -0.232 -0.714

Bond lengths, start to saddle to product (Å; atoms in order): C5–H17 1.09, 1.18, 2.08; C6–F9 1.43, 2.37, 3.05; F9–H17 2.55, 1.48, 0.93


C[C@@](O)(C=O)N1C[C@H]1N → CC(O)(C=O)NCC=N

Reactant (Å):
C -1.682 -0.883 -0.431
C -0.858 0.147 0.318
O -1.096 1.420 -0.222
C -1.221 0.164 1.794
O -1.596 1.169 2.346
N 0.538 -0.273 0.288
C 1.555 0.785 0.427
C 1.328 0.142 -0.878
N 2.279 -0.749 -1.446
H -1.518 -1.878 -0.024
H -1.377 -0.875 -1.476
H -2.738 -0.629 -0.378
H -1.352 1.987 0.519
H -1.091 -0.786 2.332
H 1.211 1.804 0.542
H 2.416 0.502 1.017
H 0.798 0.738 -1.609
H 1.826 -1.396 -2.077
H 2.725 -1.295 -0.720

Transition state (Å), 156 kJ/mol above it:
C -1.638 -1.514 -0.026
C -0.828 -0.292 0.330
O -1.038 0.738 -0.662
C -1.182 0.294 1.673
O -1.236 1.500 1.865
N 0.545 -0.658 0.512
C 1.406 0.509 0.564
C 1.476 0.910 -0.863
N 1.992 0.106 -1.744
H -1.492 -2.288 0.725
H -1.287 -1.895 -0.984
H -2.698 -1.269 -0.101
H -1.298 1.516 -0.143
H -1.234 -0.425 2.503
H 1.060 1.363 1.163
H 2.397 0.211 0.914
H 1.077 1.841 -1.242
H 1.910 0.282 -2.729
H 2.214 -0.832 -1.435

Product (Å), at -47 kJ/mol:
C -1.543 -1.591 0.058
C -0.824 -0.284 0.354
O -1.270 0.723 -0.526
C -1.146 0.139 1.781
O -1.725 1.167 2.038
N 0.600 -0.515 0.297
C 1.405 0.694 0.242
C 1.930 0.991 -1.135
N 1.815 0.139 -2.070
H -1.232 -2.375 0.747
H -1.300 -1.895 -0.961
H -2.619 -1.445 0.126
H -1.726 1.378 0.019
H -0.809 -0.555 2.566
H 0.830 1.554 0.587
H 2.270 0.609 0.907
H 2.440 1.949 -1.256
H 2.243 0.477 -2.926
H 0.811 -1.067 -0.529

Changing bonds at start, saddle and product (Å; atoms numbered as listed): N6–C8 1.47, 2.28, 2.47; N9–H19 1.01, 1.01, 2.20; N6–H19 2.62, 2.57, 1.01